Substituent effects on [R]CC(=O)SC with dimethylamine, computed (gas phase, electronic energies; reactants and products apart; lowest routes found; ±3 kJ/mol)

R = 4-pyridyl: CNC.CSC(=O)Cc1ccncc1 → CN(C)C(=O)Cc1ccncc1.CS

R,barrier / kJ/mol,reaction energy / kJ/mol
methyl,109,-26
mercapto,95,-30
hydroxy,76,-38
cyano,115,-35
4-fluorophenyl,121,-21
4-pyridyl,101,-29
carboxymethyl,115,-31